Isomers by computed energy, kcal/mol (gas phase, electronic energies; best shapes found; ±0.6 kcal/mol)

| isomer | energy |
|---|---|
| CC(N)=C=C([SiH3])PN | 0.0 |
| CC(N)([SiH3])C=C=PN | 4.1 |
| CC(N)([SiH3])C1=CP1N | 4.4 |
| CC(N)([SiH3])C#CPN | 7.9 |
| CC([NH3+])([SiH3])C#C[P-]N | 55.2 |

| isomer | energy |
|---|---|
| OC(=S)/C=C/CCl | 0.0 |
| O=C(S)[C@@H]1C[C@H]1Cl | 5.3 |
| O=C1SC1CCCl | 6.9 |
| OC(=S)[C@@H]1C[C@H]1Cl | 7.8 |
| O/C(S)=C/C=C/Cl | 13.6 |

| isomer | energy |
|---|---|
| O=CNC(=O)C(=O)CCl | 0.0 |
| O=COC1(CCl)NC1=O | 36.5 |
| O=CO/C(CCl)=C1\NO1 | 83.7 |

| isomer | energy |
|---|---|
| CN(C)C(C)(O)NS | 0.0 |
| CN(C)C(C)(S)NO | 30.6 |
| C[NH+](C)C(C)([S-])NO | 35.4 |